Isomers, calculated energies in kcal/mol (electronic energies, gas phase; best shapes found; ±0.7 kcal/mol)

CC(=O)N[C@@H]1C=CC[C@@H]1O < CC(=O)N/C=C/C=C\CO < CC(=O)/N=C/C/C=C\CO < CC(=O)NC/C=C/C1CO1
0.0, 13.8, 26.7, 29.9